Lowest calculated barriers found (gas phase, electronic energies; closed-shell steps only; from a machine-learned potential)

reaction, barrier, reaction energy (kJ/mol)
C#C/C(=C\N)CC(C)F>>C=C=C(C=N)CC(C)F  183 ± 3  -3 ± 3
COC[NH+]1CC1C1CC1>>C[OH+]CN1CC1C1CC1  163 ± 3  128 ± 3
COC[NH+]1CC1C1CC1>>COC/[N+](C)=C/C1CC1  267 ± 3  -76 ± 3
COC[NH+]1CC1C1CC1>>C[NH+](C=O)CCC1CC1  412 ± 3  -70 ± 3
COC[NH+]1CC1C1CC1>>CC(C1CC1)[NH+](C)C=O  472 ± 9  -82 ± 3
CN(C#N)C#N>>CC1=NN1C#N  319 ± 2  169 ± 2
CN(C#N)C#N>>CN=C=NC#N  324 ± 9  -8 ± 2
CN(C#N)C#N>>N#CN1CC1=N  456 ± 2  101 ± 2